[1,5] hydrogen shift: 22 computed examples (gas phase, electronic energies; closed-shell steps only)

reaction energy in kJ/mol
- O=C(O)CCC(=O)/C=C\O → O=C/C=C(\O)CCC(=O)O: 7 ± 2
- C#CCCC(=O)/C=C\S → C#CCC/C(O)=C/C=S: 0 ± 3
- CCC(C(=O)C(C)C)=C(N)N → CC/C(C(=N)N)=C(/O)C(C)C: 14 ± 3
- CC(=O)N/C=C\C(=O)CCN → CC(=O)/N=C/C=C(\O)CCN: 54 ± 3
- O=CC1=CCC(F)=C1 → O=CC1=CC(F)=CC1: -8 ± 2
- O=C(/C=C\C1CCC1)Cc1ccncc1 → O/C(=C\C=C1CCC1)Cc1ccncc1: 25 ± 4
- C/C=C\C(C)=O → C=C/C=C(/C)O: 31 ± 1
- COC/C=C\C(=O)COC(C)=O → CO/C=C/C=C(\O)COC(C)=O: 4 ± 2
- C/N=C(C)\N=C1/CCCS1 → C=N/C(C)=N\C1CCCS1: 40 ± 3
- C/N=C1/SCOC(C=N)C1=O → C=NC1=C(O)C(C=N)OCS1: -2 ± 3
- C=CC(=C(\F)[SiH2]C)/C(C)=N/N → C=CC(=C(\C)NN)/C(F)=[SiH]\C: 151 ± 3
- C=C1OC1C#CP(N)NC → C=C1OC1=C=[C-]P(N)[NH2+]C: 202 ± 3
- CC(=O)C(=O)N(C)CS → CC(=O)/C(O)=[N+](/C)C[S-]: 173 ± 3
- C=C(N)C#CC(C)C → CC(C)=C=C=C(C)N: 20 ± 2
- CC#CC(Br)=C=C=CN → C=C=C=C(Br)C=C=CN: 15 ± 3
- C/C(S)=C1\NN=C1Cl → CC(=S)C1=C(Cl)NN1: 2 ± 2
- CC1=CC(O)OC1=S → Cc1cc(O)oc1S: 16 ± 2
- N/C=C/C(=O)CO → N=C/C=C(/O)CO: 62 ± 2
- C/C(=C\O)C1=CCC1 → C/C(CO)=C1\C=CC1: 32 ± 1
- O=C(/C=C/CO)CBr → O/C=C/C=C(/O)CBr: 14 ± 2
- O=C(/C=C/CCO)CF → OC/C=C\C=C(\O)CF: 40 ± 3
- N#CC(O)Cc1ccc(N)cc1 → N#CC(O)CC1C=CC(=N)C=C1: 120 ± 4